Isomers by computed energy, kcal/mol (electronic energies, gas phase; best shapes found; ±0.6 kcal/mol)

isomer,energy
C/C(=C\CCON)CF,0
CC(/C=C\CON)CF,2
C[C@@H]1[C@H](F)[C@H]1CCON,8

isomer,energy
C/C(ON)=C(/S)C(=O)NO,0
CC(ON)C(=S)C(=O)NO,1
C[C@@H]1ON[C@](O)(NO)C1=S,7

isomer,energy
CC(N)=C=C(F)S,0
C/C(N)=C(\S)[C]F,19
CC(N)(S)C#CF,21
CC([NH3+])([S-])C#CF,43
CC1(S)[C-]=C(F)[NH2+]1,55

isomer,energy
CC(=N)C(=O)C(C)(C)O,0
CC1NOC(C)(C)C1=O,30
C/C=N/OC(C)(C)C=O,39
CC1=C(O)C(C)(C)ON1,43
C=C(C)C(=O)C(C)NO,44
C=CC(=O)C(C)(C)ON,46